Isomers by computed energy, kcal/mol (gas phase, electronic energies; best shapes found; from a machine-learned potential, ±0.7 kcal/mol)

COCO[N+](=O)/C=C/C(C)C  0.0
COCO/[N+](O)=C/[C@@H]1C[C@@H]1C  0.8
COCO[N+](O)=C=CC(C)C  21.0

CC1=C(N)C(C)CN=C1  0.0
CC1=CNCC(C)=C1N  5.9
CC1=CN=C[C@@H](C)[C@H]1N  8.1
CC1=CN(C)CC=C1N  11.6
CC1=CNC[C@@H]2C[C@]12N  18.3
C=N/C=C(C)\C(N)=C\C  21.8
CC1=CN2C[C@@]2(C)[C@H]1N  25.0
C=C/C(N)=C(/C)CN=C  29.9

CO[C@@]1(O)C(=O)CC[C@@H]1N  0.0
CCC(=O)C(O)(C=N)OC  14.2
CO[C@]1(O)[C@@H]2CC[C@@]1(O)N2  24.0
CO/C(O)=C(/O)CCC=N  25.4

NC(=O)COc1ccccc1  0.0
N=C(O)COc1ccccc1  12.2
N/C(O)=C/Oc1ccccc1  24.2
O=C1CO[C@@H]2C=CC=C[C@H]2N1  26.0